Calculated relative energies of isomers, kcal/mol (electronic energies, gas phase; best shapes found; ±0.7 kcal/mol)

| isomer | energy |
|---|---|
| C=C(C)[C@]1(N)[C@@H](C)N1C | 0.0 |
| C[C@H]1N(C)[C@@]12NC2(C)C | 15.9 |
| C=C(C)[C-](N)/[N+](C)=C\C | 20.8 |
| C=C(C)[C-](N)/[N+](C)=C/C | 21.6 |